Hydrogen shift: 10 computed examples (electronic energies, gas phase; closed-shell steps only; from a machine-learned potential)

(reaction energy; kcal/mol)
[SiH3]C1NCOSN1 → [SiH3]C1[N-]SOC[NH2+]1: 36 ± 1
CCB1CNC(S)C1 → CC[B-]1=CC(S)[NH2+]C1: 26 ± 1
CC1CC(=O)CCN1C → CC1CC([O-])=CC[NH+]1C: 43 ± 1
CC1=C(N)B(O)NCC1 → CC1CC=[NH+][B-](O)=C1N: 43 ± 2
CC1C[SiH2]/C(=C\O)N1 → CC1[CH-][SiH2]/C(=C\O)[NH2+]1: 55 ± 1
N=CC1CON=C1F → [NH-]/C=C1/C[OH+]N=C1F: 52 ± 1
C[C@H]1CN(C)C(=S)[C@@H](F)N1 → C[C@H]1[CH-]N(C)C(=S)[C@@H](F)[NH2+]1: 64 ± 1
C=C1NC[C@H](C)[C@H]1C → C=C1[NH2+]CC(C)[C-]1C: 56 ± 1
C=C1NC[C@H](C)[C@H]1C → C=C1[NH2+]C[C-](C)C1C: 79 ± 1
C1N[C@H]1[C@@H]1CON1 → C1[OH+]N[C-]1C1CN1: 88 ± 1